Computed reactions, easiest found (electronic energies, gas phase; reactants and products apart; closed-shell steps only)

{
  "reactant": "O=C=C1[C@H]2S[C@@]12O",
  "reactions_kcal_mol": [
    {
      "product": "O=C=C=CC(O)=S",
      "reaction_energy": -44,
      "barrier": 9,
      "error": 1
    }
  ]
}
{
  "reactant": "C=C([SiH2]C)C1=CC(=O)O1",
  "reactions_kcal_mol": [
    {
      "product": "C=C([SiH2]C)C(=O)C=C=O",
      "reaction_energy": -14,
      "barrier": 2,
      "error": 1,
      "type": "ring opening"
    },
    {
      "product": "C#CC(=C)[SiH2]C.O=C=O",
      "reaction_energy": -11,
      "barrier": 39,
      "error": 1,
      "type": "retro-[2+2] cycloaddition"
    }
  ]
}
{
  "reactant": "CCOC1=C=CN=CO1",
  "reactions_kcal_mol": [
    {
      "product": "CCOC#C/C=N\\C=O",
      "reaction_energy": -2,
      "barrier": 21,
      "error": 1,
      "type": "ring opening"
    },
    {
      "product": "C#CC(=O)OCC.C#N",
      "reaction_energy": -14,
      "barrier": 25,
      "error": 1,
      "type": "retro-[4+2] cycloaddition"
    }
  ]
}
{
  "reactant": "CC(=N)C(O)(O)C(N)O[SiH3]",
  "reactions_kcal_mol": [
    {
      "product": "CC(=N)[C@]1(O)O[SiH2]O[C@H]1N.[H][H]",
      "reaction_energy": -9,
      "barrier": 37,
      "error": 1,
      "type": "loss of hydrogen"
    },
    {
      "product": "CC(=N)C(=O)C(N)O[SiH3].O",
      "reaction_energy": 15,
      "barrier": 42,
      "error": 1,
      "type": "loss of water"
    },
    {
      "product": "CC(=N)C(O)(O)C=N.O[SiH3]",
      "reaction_energy": 19,
      "barrier": 46,
      "error": 1
    },
    {
      "product": "CC(=N)C(=O)O.NCO[SiH3]",
      "reaction_energy": 8,
      "barrier": 95,
      "error": 1
    }
  ]
}
{
  "reactant": "CSC1=N[SiH2]CS1",
  "reactions_kcal_mol": [
    {
      "product": "CN1[SiH2]CSC1=S",
      "reaction_energy": -4,
      "barrier": 64,
      "error": 1,
      "type": "[1,3] shift of a group"
    },
    {
      "product": "CSC1=[NH+][SiH-]CS1",
      "reaction_energy": 32,
      "barrier": 71,
      "error": 1,
      "type": "[1,2] hydrogen shift"
    },
    {
      "product": "CC1=N[SiH2]CSS1",
      "reaction_energy": -1,
      "barrier": 71,
      "error": 1
    },
    {
      "product": "CSC(=S)N1C[SiH2]1",
      "reaction_energy": 37,
      "barrier": 73,
      "error": 1,
      "type": "[1,3] shift of a group"
    },
    {
      "product": "[C-]#[N+][SiH2]CSSC",
      "reaction_energy": 17,
      "barrier": 79,
      "error": 1
    }
  ]
}
{
  "reactant": "C[C@H](O)O[C@H](O)S",
  "reactions_kcal_mol": [
    {
      "product": "CC(O)OC=O.S",
      "reaction_energy": -5,
      "barrier": 34,
      "error": 1,
      "type": "loss of hydrogen sulfide"
    },
    {
      "product": "CC(O)O.OC=S",
      "reaction_energy": 6,
      "barrier": 39,
      "error": 1
    },
    {
      "product": "CC(O)OC=S.O",
      "reaction_energy": 8,
      "barrier": 39,
      "error": 1,
      "type": "loss of water"
    },
    {
      "product": "CC(O)O.O=CS",
      "reaction_energy": 5,
      "barrier": 45,
      "error": 1
    },
    {
      "product": "CC=O.OC(O)S",
      "reaction_energy": 13,
      "barrier": 47,
      "error": 1,
      "type": "loss of acetaldehyde"
    }
  ]
}
{
  "reactant": "CCC1(C)C=C(C)CCO1",
  "reactions_kcal_mol": [
    {
      "product": "C=C.CC1=CC(C)CCO1",
      "reaction_energy": 25,
      "barrier": 62,
      "error": 1,
      "type": "loss of ethylene"
    },
    {
      "product": "C=C/C(C)=C\\C(C)(O)CC",
      "reaction_energy": 13,
      "barrier": 74,
      "error": 1
    },
    {
      "product": "C.CCC1=CC(C)=CCO1",
      "reaction_energy": 16,
      "barrier": 80,
      "error": 1,
      "type": "loss of methane"
    }
  ]
}
{
  "reactant": "C=CNC(C)=C1CC1",
  "reactions_kcal_mol": [
    {
      "product": "CC(=C1CC1)N1CC1",
      "reaction_energy": 16,
      "barrier": 75,
      "error": 1
    }
  ]
}
{
  "reactant": "O=C1CC2=C1N=NC2",
  "reactions_kcal_mol": [
    {
      "product": "C=C1CN=NC1=C=O",
      "reaction_energy": -16,
      "barrier": 26,
      "error": 1,
      "type": "ring opening"
    },
    {
      "product": "O=C1CC2C=NN=C12",
      "reaction_energy": -7,
      "barrier": 29,
      "error": 1,
      "type": "[1,5] hydrogen shift"
    },
    {
      "product": "O=C1CC2=CNN=C12",
      "reaction_energy": -25,
      "barrier": 30,
      "error": 1,
      "type": "[1,5] hydrogen shift"
    }
  ]
}
{
  "reactant": "C=CN/C(C)=C(\\C)N",
  "reactions_kcal_mol": [
    {
      "product": "C[C-]1[NH+]=CCC1(C)N",
      "reaction_energy": 18,
      "barrier": 46,
      "error": 1,
      "type": "ring closure (ring of 5)"
    },
    {
      "product": "C=C(N)[C@]1(C)N[C@@H]1C",
      "reaction_energy": 6,
      "barrier": 50,
      "error": 1
    },
    {
      "product": "C=C.C=C(N)C(C)=N",
      "reaction_energy": 14,
      "barrier": 60,
      "error": 1,
      "type": "loss of ethylene"
    },
    {
      "product": "C/C=N/C(C)=C(\\C)N",
      "reaction_energy": -8,
      "barrier": 60,
      "error": 1,
      "type": "[1,3] hydrogen shift"
    },
    {
      "product": "C#C.CC(=N)C(C)N",
      "reaction_energy": 36,
      "barrier": 72,
      "error": 1,
      "type": "loss of acetylene"
    },
    {
      "product": "C/C(N)=C(/C)N1CC1",
      "reaction_energy": 18,
      "barrier": 73,
      "error": 1
    }
  ]
}
{
  "reactant": "N#CC/N=C1\\NO1",
  "reactions_kcal_mol": [
    {
      "product": "N#CCN1NC1=O",
      "reaction_energy": -20,
      "barrier": 20,
      "error": 2,
      "type": "[1,3] shift of a group"
    },
    {
      "product": "C=NC(=O)NC#N",
      "reaction_energy": -62,
      "barrier": 22,
      "error": 1
    },
    {
      "product": "N#C/C=N\\C(N)=O",
      "reaction_energy": -71,
      "barrier": 31,
      "error": 1
    },
    {
      "product": "N#CCN=C=NO",
      "reaction_energy": -7,
      "barrier": 51,
      "error": 1
    }
  ]
}
{
  "reactant": "C1=CNCC1.COn1cnc(Br)c1",
  "reactions_kcal_mol": [
    {
      "product": "CON1C=C(Br)N[C@H]1[C@H]1C=NCC1",
      "reaction_energy": -5,
      "barrier": 38,
      "error": 1,
      "type": "addition"
    },
    {
      "product": "CON1C=N[C@H](Br)[C@H]1[C@@H]1C=NCC1",
      "reaction_energy": -17,
      "barrier": 39,
      "error": 1,
      "type": "addition"
    },
    {
      "product": "CON1C=N[C@](Br)([C@@H]2C=NCC2)C1",
      "reaction_energy": -20,
      "barrier": 44,
      "error": 1,
      "type": "addition"
    },
    {
      "product": "CON1CN=C(Br)C1N1C=CCC1",
      "reaction_energy": -5,
      "barrier": 54,
      "error": 1,
      "type": "addition"
    },
    {
      "product": "CON1CN=C(Br)C1C1=CCCN1",
      "reaction_energy": -10,
      "barrier": 55,
      "error": 1,
      "type": "addition"
    }
  ]
}